Calculated reactions (gas phase, electronic energies; relative to separate molecules; closed-shell steps only)

From C=NCCO.CS
1. CSCNCCO; barrier 127 ± 2 kJ/mol  (addition)
2. CSN(C)CCO; barrier 234 ± 9 kJ/mol  (addition)

From C=NCC1CCC1.CS
1. CSN(C)CC1CCC1; barrier 310 ± 3 kJ/mol  (addition)